[1,3] hydrogen shift: 10 computed examples (gas phase, electronic energies; closed-shell steps only; ±0.6 kcal/mol)

barrier, reaction energy in kcal/mol
CPC(=N)N(C)CN>>C/P=C(/N)N(C)CN  42  6
NC1N=COPN1>>[NH3+]C1N=COP[N-]1  44  33
CC/C(O)=[O+]\C>>CCC(=O)[OH+]C  48  20
C=C1OC(C)[BH-](C(C)O)[OH+]1>>CC1=[O+]C(C)[BH-](C(C)O)O1  48  -34
CCC=C=C(C=O)NC>>CC/C=C/C(C=O)=N/C  59  -8
C/C=C1/PC1C=O>>C/C=C1/P/C1=C\O  67  15
CC(=S)C(=C=C(C)C)CN>>C=C(C)/C=C(/CN)C(C)=S  68  -4
NCC/C(O)=N/C(=O)Cl>>NC/C=C(/O)NC(=O)Cl  69  4
CC(=O)C(C)(C)NO>>C=C(O)C(C)(C)NO  71  11
NC1(CCl)NC/C1=N/O>>N[C@@]1(CCl)NC[C@@H]1N=O  73  12